[3,3] sigmatropic shift: 6 computed examples (gas phase, electronic energies; closed-shell steps only)

(reaction energy; eV)
- C=C1OC(=S)C(=O)CCC1O → O=C1COC(=C=S)CCC1O: 0.47 ± 0.03
- CB1C(C)=C(CO)CC1N=O → C=C(CO)C1(C)ON=CB1C: -0.18 ± 0.03
- C=C=NCC(=C)ON → C=C(CCC#N)ON: -1.36 ± 0.02
- C=N/C=N/OC(C)(O)C#N → C=NC(N=O)N=C=C(C)O: 2.09 ± 0.03
- C=C(C)OO/C=C\C → CC(=O)CC(C)C=O: -3.76 ± 0.01
- C=C1SCC=C1P → C=CC1(P)CC1=S: 1.73 ± 0.02